Isomers by computed energy, eV (gas phase, electronic energies; best shapes found; from a machine-learned potential, ±0.03 eV)

isomer,energy
CC/N=C(\CC)N=N,0.00
CCC1=NNN1CC,0.66
CCC1=[N+](CC)[N-]N1,1.43